Lowest calculated barriers found (gas phase, no zero-point energy; products apart; closed-shell steps only; from a machine-learned potential)

reactant: C=C=C(/C=C/O)C(C)(O)F
product: C=C1C([C@](C)(O)F)=C[C@@H]1O
reaction energy: -2.4 ± 0.7 kcal/mol
barrier: 31.0 ± 0.7 kcal/mol

reactant: C=C=C(/C=C/O)C(C)(O)F
product: C=C=C(/C=C/O)C(C)=O.F
reaction energy: +5.5 ± 0.7 kcal/mol
barrier: 41.1 ± 0.7 kcal/mol

reactant: C=C=C(/C=C/O)C(C)(O)F
product: C=C[C@]1(/C=C/O)O[C@@]1(C)F
reaction energy: +3.5 ± 0.7 kcal/mol
barrier: 46.4 ± 0.7 kcal/mol

reactant: C=C=C(/C=C/O)C(C)(O)F
product: CC1=C([C@](C)(O)F)[C@@H]1C=O
reaction energy: +6.1 ± 0.7 kcal/mol
barrier: 60.3 ± 0.7 kcal/mol

reactant: C=C=C(/C=C/O)C(C)(O)F
product: C=C=C(CC=O)C(C)(O)F
reaction energy: -4.7 ± 0.7 kcal/mol
barrier: 61.1 ± 0.7 kcal/mol

reactant: C=C=C(/C=C/O)C(C)(O)F
product: C=C=C1C[C@H](O)O[C@@]1(C)F
reaction energy: -12.2 ± 0.7 kcal/mol
barrier: 61.3 ± 0.7 kcal/mol

reactant: C=C=C(/C=C/O)C(C)(O)F
product: C=C[C@]1(/C=C/O)C[C@]1(O)F
reaction energy: +6.1 ± 0.7 kcal/mol
barrier: 63.7 ± 2.1 kcal/mol

---

reactant: CONCC1[BH2-][NH+]1C
product: CO.C[NH+]1[BH2-]C1C=N
reaction energy: -26.0 ± 0.6 kcal/mol
barrier: 61.5 ± 0.6 kcal/mol

---

reactant: CC1(N=N)CBCC1
product: CC1(C)CCBN=N1
reaction energy: -9.5 ± 0.6 kcal/mol
barrier: 39.9 ± 0.6 kcal/mol

reactant: CC1(N=N)CBCC1
product: C=C1CBCC1.N#N.[H][H]
reaction energy: -12.4 ± 0.6 kcal/mol
barrier: 40.7 ± 0.6 kcal/mol

reactant: CC1(N=N)CBCC1
product: BCC(C)(C=C)N=N
reaction energy: +28.8 ± 0.6 kcal/mol
barrier: 41.3 ± 0.6 kcal/mol

reactant: CC1(N=N)CBCC1
product: CCC1(C)CBN=N1
reaction energy: -7.7 ± 0.6 kcal/mol
barrier: 42.8 ± 0.6 kcal/mol